Computed reactions, easiest found (gas phase, no zero-point energy; relative to separate molecules; ±0.8 kcal/mol)

product, barrier, reaction energy (kcal/mol)

Start: N/C=N/OCO.N[C@@H](O)[C@@H](O)F
N[C@@H](NOCO)O[C@H](N)[C@@H](O)F	33.9	-5.2  (addition)